Loss of methanol, calculated (electronic energies, gas phase; products apart; closed-shell steps only; ±0.5 kcal/mol)

(reaction energy, barrier; kcal/mol)
C=C(ON)C(C)OC>>C=CC(=C)ON.CO  16  70
COC(C)(F)CN=O>>C/C(F)=C\N=O.CO  19  60
COC(S)C(C)C>>CC(C)C=S.CO  17  38
COC(O)/C(CO)=C(\C)O>>C/C(O)=C(\C=O)CO.CO  6  46
COC(O)CON>>CO.NOCC=O  17  46
CN1C(=S)CCCC1O>>CO.S=C1CCCC=N1  35  88
COC(S)C(C)C>>CC(C)=CS.CO  16  72
CO/C(O)=C(/O)C=O>>CO.O=C=C(O)C=O  26  50
CCP(C)N([SiH3])C(C)CO>>C=CN([SiH3])P(C)CC.CO  24  118
COC(N)CSC>>CO.CS/C=C/N  17  60
C#CC[C@@](S)(OC)[C@]1(N)CO1>>C#CCC(=S)C1(N)CO1.CO  17  39
CC/C(N)=C(/C)OC>>C=C=C(N)CC.CO  30  77